Loss of hydrogen: 11 computed examples (electronic energies, gas phase; products apart; closed-shell steps only; machine-learned potential, ±2 kJ/mol)

(reaction energy; kJ/mol)
- C/C(S)=C1/CP1 → CC(=S)C1=[PH]=C1.[H][H]: 175
- CCCSCCO → CCCSCC=O.[H][H]: 104
- CSC(N)CBN → CSC1CB(N)N1.[H][H]: 45
- OC/N=C(/Br)NP → O/C=N/C(Br)=N/P.[H][H]: 85
- COC(C)(C)OCO → COC(C)(C)OC=O.[H][H]: 54
- C/N=C/C(C)(S)CN → C/N=C/C(C)(S)C=N.[H][H]: 130
- NC1=C(F)CC(Br)S1 → N=C1SC(Br)C=C1F.[H][H]: 111
- C/C(CBr)=C(/P)Br → C/C(=C/Br)C(=P)Br.[H][H]: 153
- CCCC(N[SiH3])C(C)C → CCC[C@H]1N[SiH2]C[C@@H]1C.[H][H]: 45
- NCCNN → N=CCNN.[H][H]: 132
- NCC(CN)CN → N=CC(CN)CN.[H][H]: 123